Calculated reactions (gas phase, no zero-point energy; closed-shell steps only; machine-learned potential)

reaction, barrier (kcal/mol)
C=CP>>C1CP1,51.3 ± 2.0
C=CP>>CC=P,60.7 ± 0.2
C=CP>>C1=CP1.[H][H],101.3 ± 0.3
C=C(S)C(C)N=O>>C=C1S[NH+]([O-])C1C,24.2 ± 2.1
C=C(S)C(C)N=O>>CC1C(=[SH+])CN1[O-],31.2 ± 0.5
C=C(S)C(C)N=O>>C/C=N/O.C=C=S,33.9 ± 0.5
C=C(S)C(C)N=O>>C=C(S)/C(C)=[NH+]\[O-],46.6 ± 0.5
C=C(S)C(C)N=O>>CC(=S)C(C)N=O,57.0 ± 0.5
C=C(S)C(C)N=O>>C=C1SONC1C,63.5 ± 2.1
C=C(OC)N(O)CCS>>C=CS.CO/C(C)=N/O,52.5 ± 0.7
C=C(OC)N(O)CCS>>C=C(/N=C/CS)OC.O,65.1 ± 0.6
C=C(OC)N(O)CCS>>C=C([O-])[N+](C)(O)CCS,65.2 ± 0.6
C=C(OC)N(O)CCS>>C=C(/N=C\CS)OC.O,68.2 ± 0.6
C[C@@H]1[C@@H](O)[C@]1(N)S>>C[C@@H]1[C@@H](O)[C@]1([NH3+])[S-],33.8 ± 0.5
C[C@@H]1[C@@H](O)[C@]1(N)S>>CC(CO)C(N)=S,51.2 ± 0.5
C[C@@H]1[C@@H](O)[C@]1(N)S>>C[C@H]1C(=N)[C@@H]1O.S,58.2 ± 0.6
C[C@@H]1[C@@H](O)[C@]1(N)S>>CCC(N)(S)C=O,72.7 ± 0.5
CCC(ON)N(C)OC>>C=NC(CC)ON.CO,60.5 ± 0.6
CCC(ON)N(C)OC>>CC/C(=N/C)ON.CO,73.6 ± 0.6
N/N=C(/O)C(=O)F>>F.NN=C=O.[C-]#[O+],40.8 ± 0.5
N/N=C(/O)C(=O)F>>NNC(=O)C(=O)F,41.9 ± 0.5
N/N=C(/O)C(=O)F>>[O-]C1=N[NH2+]C1(O)F,51.1 ± 0.5
N/N=C(/O)C(=O)F>>OC1=NNC1(O)F,61.6 ± 0.5
N/N=C(/O)C(=O)F>>N#CO.NC(=O)F,63.3 ± 0.5
N/N=C(/O)C(=O)F>>N/N=C(/O)F.[C-]#[O+],64.2 ± 0.5
O=[N+]([O-])/C=C\P>>[O-]/[N+](O)=C/C=P,26.2 ± 0.4
O=[N+]([O-])/C=C\P>>O=N/C=C\[PH2]=O,27.7 ± 0.5
CNC1=CC(C(C)=C=O)CC1>>CNC1=CC[C@@H]2C(C)=C(O)[C@H]12,63.1 ± 0.8
CNC1=CC(C(C)=C=O)CC1>>C/N=C1\CCC(C(C)=C=O)C1,69.5 ± 0.8
CNC1=CC(C(C)=C=O)CC1>>CN[C@@H]1CCC2=C(C)C(=O)[C@@H]21,106.0 ± 0.8
N[C@@H]1[C@@H](CO)[SiH2][C@@]1(N)S>>N[C@@H]1[C@@H](CO)[SiH2][C@@]1([NH3+])[S-],28.4 ± 0.6
N[C@@H]1[C@@H](CO)[SiH2][C@@]1(N)S>>C=C[C@@H](N)[C@](N)(S)[SiH2]O,31.4 ± 0.7
N[C@@H]1[C@@H](CO)[SiH2][C@@]1(N)S>>NC(=S)[C@H](N)[C@H]([SiH3])CO,51.3 ± 0.7
N[C@@H]1[C@@H](CO)[SiH2][C@@]1(N)S>>C=C1[SiH2][C@@](N)(S)[C@@H]1N.O,67.2 ± 0.6
C[C@@H]1C[C@](P)(CO)O1>>CC(O)CC(=P)CO,45.3 ± 0.6
C[C@@H]1C[C@](P)(CO)O1>>C=C(P)CO.CC=O,53.5 ± 0.6
C[C@@H]1C[C@](P)(CO)O1>>C=CC.O=C(P)CO,60.0 ± 0.6
C[C@@H]1C[C@](P)(CO)O1>>CC1C=C(CO)O1.P,67.2 ± 0.6
C[C@@H]1C[C@](P)(CO)O1>>CC(C)OC(=P)CO,78.9 ± 0.6
C/C=N/C(C=O)=C(\C)N>>C/C=N/C(=C/O)C(C)=N,8.2 ± 0.6
C/C=N/C(C=O)=C(\C)N>>C=C(N)/C(C=O)=N\CC,45.9 ± 0.7
C/C=N/C(C=O)=C(\C)N>>CC#[N+]/C(=C\[O-])C(C)N,65.8 ± 0.6
P/C=C\c1cccs1>>P=C/C=C1\CC=CS1,31.5 ± 0.6
P/C=C\c1cccs1>>c1csc(C2CP2)c1,44.5 ± 2.1
P/C=C\c1cccs1>>[PH-]/C=C\C1C=CC=[S+]1,50.1 ± 2.1
P/C=C\c1cccs1>>C1=CC2(C=CP2)SC1,56.8 ± 0.6
P/C=C\c1cccs1>>P[C@@H]1C=C2SC=C[C@@H]21,57.2 ± 0.6
P/C=C\c1cccs1>>P=CC=C=C/C=C\S,70.0 ± 0.6